Calculated reaction path (gas phase, electronic energies; machine-learned potential, ±0.6 kcal/mol)

C=NC1(C)C=NCCC1 → C#N.CC1=CNCCC1 (loss of hydrogen cyanide)

Reactant (Å):
C -0.2 1.8 1.6
N 0.6 1.6 0.6
C 0.8 0.2 0.1
C 2.3 0.0 -0.1
C 0.2 -0.8 1.1
N -0.8 -1.5 1.0
C -1.7 -1.3 -0.2
C -1.4 -0.0 -1.0
C 0.0 0.1 -1.2
H -0.7 1.1 2.1
H -0.3 2.9 1.9
H 2.7 0.7 -0.8
H 2.5 -1.0 -0.4
H 2.8 0.1 0.9
H 0.8 -1.0 1.9
H -2.7 -1.3 0.2
H -1.6 -2.2 -0.8
H -1.8 0.8 -0.4
H -2.0 -0.1 -1.9
H 0.4 -0.7 -1.8
H 0.3 1.0 -1.8

Transition state (Å), 48.5 kcal/mol above it:
C -0.6 1.6 1.5
N 0.5 1.7 0.9
C 1.0 -0.2 -0.0
C 2.4 -0.0 -0.2
C 0.4 -0.9 1.0
N -0.9 -0.9 1.3
C -1.7 -0.9 0.1
C -1.4 0.1 -1.0
C 0.1 0.0 -1.3
H -1.0 0.3 1.7
H -1.2 2.4 2.0
H 2.7 1.0 -0.5
H 2.8 -0.7 -1.0
H 3.0 -0.2 0.7
H 1.1 -1.1 1.9
H -2.8 -0.8 0.4
H -1.7 -2.0 -0.3
H -1.7 1.1 -0.7
H -1.9 -0.2 -1.9
H 0.4 -0.8 -2.0
H 0.5 1.0 -1.8

Product (Å), at -0.3 kcal/mol:
C 0.5 2.9 0.5
N 0.6 4.0 0.2
C 0.8 -0.4 0.1
C 2.3 -0.2 0.1
C 0.2 -0.7 1.2
N -1.2 -1.1 1.3
C -1.9 -1.1 0.0
C -1.4 -0.0 -0.9
C 0.1 -0.2 -1.2
H -1.7 -0.7 2.1
H 0.5 1.8 0.8
H 2.6 0.8 -0.3
H 2.8 -0.9 -0.6
H 2.8 -0.3 1.1
H 0.7 -0.8 2.2
H -3.0 -1.0 0.3
H -1.8 -2.1 -0.4
H -1.6 1.0 -0.4
H -2.0 -0.0 -1.8
H 0.2 -1.0 -1.9
H 0.5 0.7 -1.7

Changing bonds at start, saddle and product (Å; atoms numbered as listed): C1-H10 1.09, 1.35, 4.47; N2-C3 1.47, 2.13, 4.38; N6-H10 2.83, 1.32, 1.01